Calculated relative energies of isomers, kJ/mol (gas phase, no zero-point energy; best shapes found; ±3 kJ/mol)

| isomer | energy |
|---|---|
| CC(=O)CC(N)(O)C1CC1 | 0 |
| C[C@]1(O)C[C@](N)(C2CC2)O1 | 47 |
| C/C(O)=C/C(N)(O)C1CC1 | 48 |